[1,5] shift of a group, calculated reaction energy and barrier (gas phase, electronic energies; closed-shell steps only; from a machine-learned potential)

reaction energy, barrier in kJ/mol
O=C=C(CO)/N=C/CF>>C=C/N=C(/CO)C(=O)F  -87 ± 3  263 ± 3
CC/C(=C\C(=O)O)C(C)Cl>>C=C(/C=C(/O)OC)C(C)Cl  +156 ± 3  358 ± 9
CC(=S)C#COC1CO1>>CC(=C=C=O)SC1CO1  -91 ± 3  182 ± 3
[O-]c1cocc1C1=[N+]=C(Br)C=C1>>O=CC(=O)C1=CC12C=CC(Br)=N2  +66 ± 9  201 ± 9
C=C(Br)/C(S)=C1\NC1S>>S/C=C1/NCC(Br)=C1S  -165 ± 3  116 ± 3
CCC/N=C(O)\C=N\O>>C=N/C(O)=C\N(O)CC  +99 ± 3  307 ± 3
COC/C=C\C=C/C=O>>C=C/C=C\C(C=O)OC  +10 ± 2  223 ± 2
C=C=C/N=C(/Br)C(F)C(=C)C>>C=C(F)/C=N\C(Br)=C/C(=C)C  -63 ± 3  221 ± 3
CC(=O)C/C=C\C=C\C=O>>C=C/C=C/C(C=O)C(C)=O  +22 ± 2  273 ± 9
O=C/C=C\C=C/C(F)F>>O=CC(F)/C=C\C=C\F  +40 ± 3  299 ± 3
CC1NN=C1C(=S)C(=O)Cl>>CC1SC(C(=O)Cl)=C1N=N  -24 ± 3  133 ± 3
C=C(Cl)/C=C/OC#N>>N#CC/C(Cl)=C/C=O  -101 ± 2  395 ± 2